Lowest calculated barriers found (gas phase, no zero-point energy; reactants and products apart; closed-shell steps only; ±0.5 kcal/mol)

reaction, barrier, reaction energy (kcal/mol)
C[C@H]1CC(=O)[C@H]1/C=C/O >> C=CC/C(O)=C/C=C/O  46  5
C[C@H]1CC(=O)[C@H]1/C=C/O >> C/C=C\C=C\O.C=C=O  47  22
C[C@H]1CC(=O)[C@H]1/C=C/O >> C=CCC(=O)/C=C/CO  58  3
C[C@H]1CC(=O)[C@H]1/C=C/O >> C[C@H]1C[C@@]1(C=O)/C=C/O  58  6
C[C@H]1CC(=O)[C@H]1/C=C/O >> C[C@H]1C=C(O)[C@H]1/C=C/O  82  14
NC=C(N)N.N[C@H]1C[C@@H]1Cl >> N[C-]([NH3+])[C@@H](N)[C@H]1[C@H](N)[C@H]1Cl  73  40
C=C(CC)N[SiH3] >> CCC(=N)C[SiH3]  36  9
C=C(CC)N[SiH3] >> CC/C(C)=N\[SiH3]  65  1
C=C(CC)N[SiH3] >> C=C1CC[SiH2]N1.[H][H]  73  12
C=C(CC)N[SiH3] >> C/C=C(/C)N[SiH3]  74  -1
C=C(CC)N[SiH3] >> [CH-]=C(CC)[NH2+][SiH3]  80  77
C=C(CC)N[SiH3] >> C=C=N[SiH3].CC  102  27